Lowest calculated barriers found (electronic energies, gas phase; reactants and products apart)

Reactions of C#CC1=CCN1.C=C(C)CSC

| product | barrier (kcal/mol) | reaction energy (kcal/mol) |
|---|---|---|
| C#CC1=NCC1C(C)(C)CSC | 28.8 ± 0.8 | -31.9 ± 0.8 |
| CSC[C@]1(C)C=C=C2NC[C@@H]2C1 | 31.6 ± 0.8 | -22.6 ± 0.8 |

Reactions of C=C(F)[C@H]1N[C@]2(C#CN)CN12

| product | barrier (kcal/mol) | reaction energy (kcal/mol) |
|---|---|---|
| C=C(F)/C=N/CC(=N)C#CN | 12.7 ± 0.8 | -31.4 ± 0.8 |
| C=C(F)C=N.NC#CC1=NC1 | 43.6 ± 2.2 | 12.2 ± 0.8 |
| C=C(F)C1NC2(C#CN)[CH-][NH+]12 | 67.7 ± 0.8 | 48.6 ± 0.8 |
| C=C(F)[C@H]1N[C@]2(C=C=N)CN12 | 74.2 ± 0.8 | -13.4 ± 0.8 |

Reactions of C=NC(OC)/C(O)=C(\C)S

| product | barrier (kcal/mol) | reaction energy (kcal/mol) |
|---|---|---|
| C=N/C=C(\O)C(C)S.C=O | 45.9 ± 0.7 | 5.9 ± 0.7 |
| C/N=C\C(O)=C(/C)S.C=O | 49.4 ± 0.7 | 11.8 ± 0.7 |
| C=N[C@H](OC)[C@@H](O)C(C)=S | 74.3 ± 0.7 | -3.2 ± 0.7 |

Reactions of N=C1CC=C1C(F)=S

| product | barrier (kcal/mol) | reaction energy (kcal/mol) |
|---|---|---|
| C=CC(=C=N)C(F)=S | 35.2 ± 0.6 | 0.8 ± 0.6 |
| N=C1C=C/C1=C(\F)S | 66.7 ± 0.6 | 10.6 ± 0.6 |
| FC(=S)C1=CC[C]N1 | 67.9 ± 0.6 | 12.1 ± 0.6 |
| NC1=CC=C1C(F)=S | 80.5 ± 0.6 | 14.4 ± 0.6 |
| N#CC/C=C/C(F)=S | 80.9 ± 0.6 | -22.2 ± 0.6 |